Easiest calculated reactions found for CC(=O)OC(=O)CO, by partner (electronic energies, gas phase; reactants and products apart; closed-shell steps only; from a machine-learned potential)

barrier and reaction energy in kJ/mol
hydrogen fluoride → CC(=O)F.O=C(O)CO   59 ± 3   -28 ± 3
vinyl alcohol → C=COC(C)=O.O=C(O)CO   74 ± 2   -47 ± 2
diazomethane → CC(=O)OC1(CO)N=NCO1   78 ± 3   -80 ± 3
nitrone → CC(=O)OC(=O)COCN(C)O   87 ± 4   -65 ± 4
hydrogen sulfide → CC(=O)O.O=C(S)CO   107 ± 3   -23 ± 3
phosphaethene → CPO/C(=C\O)OC(C)=O   107 ± 3   -68 ± 3
isoprene → CC(=O)OC1(CO)CC=C(C)CO1   121 ± 2   -74 ± 2
hydroxylamine → CC(=O)OC(O)(CO)NO   127 ± 3   -43 ± 3
ozone → O=C(CO)OC(=O)COOO   131 ± 9   -159 ± 2
ethanol → CCOC(O)(CO)OC(C)=O   143 ± 2   -57 ± 2
phosphine → CC(O)(P)OC(=O)CO   198 ± 3   -19 ± 3
1-methoxybutadiene → C/C=C\C(CC(=O)OC(=O)CO)OC   200 ± 2   -75 ± 2
trimethylphosphine → C.CC(=O)OC(=O)COP(C)C   323 ± 4   -32 ± 4